Substituent effects on [R]C=C=C with hydrogen cyanide (addition), calculated (gas phase, electronic energies; relative to separate molecules; lowest routes found; ±2 kJ/mol)

R = fluoro: C#N.C=C=CF → N=CCC#CF

| R | barrier (kJ/mol) | reaction energy (kJ/mol) |
|---|---|---|
| acetyl | 152 | -21 |
| methoxycarbonyl | 154 | -20 |
| dimethylphosphino | 134 | -52 |
| methoxymethyl | 147 | -39 |
| tert-butyl | 136 | -46 |
| bromo | 154 | -17 |
| trimethylsilyl | 125 | -65 |
| isopropyl | 136 | -47 |
| acetoxy | 161 | -4 |
| carboxy | 156 | -18 |
| allyl | 138 | -44 |
| fluoro | 161 | 13 |
| dihydroxyboryl | 139 | -49 |